Calculated reaction energies (gas phase, no zero-point energy; reactants and products apart; closed-shell steps only)

reaction, reaction energy (kJ/mol)
C=CC(C)(C)N.N#CC#CNS>>CC(C(=C=NS)C#N)C(C)(C)N  -175 ± 4
CC1(N)C=C1.CC1=CC1=S>>CC1=C2S[C@H]3[C@@H]([C@H]12)[C@@]3(C)N  -169 ± 3
CC1(N)C=C1.CC1=CC1=S>>CC1=C(S)C1CC1(N)C=C1  -48 ± 3
CC1OB(CON)NP1C>>C=O.CC1OB(N)NP1C  -197 ± 3
CC1OB(CON)NP1C>>C=CP(C)NB(O)CON  32 ± 3
CO/C(F)=C(/C)N=O>>CO/N=C(/C)C(=O)F  -133 ± 2
CO/C(F)=C(/C)N=O>>CC1=NOCOC1F  -119 ± 2
C/C=C\S[SiH3].C/N=C(\N)Cl>>C=N[C@](N)(Cl)[C@H](C)CS[SiH3]  -68 ± 3
C/C=C\S[SiH3].C/N=C(\N)Cl>>C=N[C@](N)(Cl)[C@@H](C)CS[SiH3]  -71 ± 3
C/C=C\S[SiH3].C/N=C(\N)Cl>>C=N[C@](N)(Cl)[C@H](CC)S[SiH3]  -67 ± 3
C[C@H]1C[C@H]2O[C@@]2(C=O)[C@H]1N>>C[C@H]1CC(=O)[C@@H](C=O)[C@H]1N  -107 ± 3
C[C@H]1C[C@H]2O[C@@]2(C=O)[C@H]1N>>C[C@H]1CC(=O)/C(=C\O)[C@H]1N  -118 ± 3
C[C@H]1C[C@H]2O[C@@]2(C=O)[C@H]1N>>CCC[C@H]1O[C@]1(C=N)C=O  54 ± 3
C/C(=C(\Cl)Br)C(C)(C)CBr>>CC1(C)CC1(C)C(Cl)(Br)Br  52 ± 3
C/C(=C(\Cl)Br)C(C)(C)CBr>>CCC(C)(Br)/C(C)=C(/Cl)Br  0 ± 3
C/C(=C(\Cl)Br)C(C)(C)CBr>>C/C(Cl)=C(/Br)C(C)(C)CBr  -9 ± 3
C=C(O)C#CC(C)O>>CC(=O)C#CC(C)O  -40 ± 1
C=C(O)C#CC(C)O>>CC(O)=C=C1OC1C  68 ± 1
C=C(O)C#CC(C)O>>C=C1O/C1=C/C(C)O  70 ± 1
C=C(O)C#CC(C)O>>CC(O)=C=C1CC1O  82 ± 1
C=C(O)C#CC(C)O>>C#CC(=C)O.CC=O  65 ± 1